Computed barriers and reaction energies (gas phase, electronic energies; reactants and products apart; from a machine-learned potential)

N[c:2]1cc[cH:1]cn1.[CH2:3]=[PH:4] → N[C@@:2]12C=C[C@@H:1](C=N1)[CH2:3][PH:4]2 ([4+2] cycloaddition): formed C1-C3, C2-P4; barrier 20.7 ± 0.7 kcal/mol, ΔE = -3.8 ± 0.6 kcal/mol

Nc1c[cH:1]cc[n:2]1.[CH2:3]=[PH:4] → NC1=C[CH:1]2C=C[N:2]1[PH:4][CH2:3]2 ([4+2] cycloaddition): formed C1-C3, N2-P4; barrier 28.9 ± 0.7 kcal/mol, ΔE = +2.1 ± 0.7 kcal/mol

Nc1c[cH:1]cc[n:2]1.[CH2:3]=[PH:4] → NC1=C[CH:1]2C=C[N:2]1[CH2:3][PH:4]2 ([4+2] cycloaddition): formed C1-P4, N2-C3; barrier 30.6 ± 0.7 kcal/mol, ΔE = +9.6 ± 0.6 kcal/mol

[CH2:3]=[PH:4].c1cnc([NH2:2])[cH:1]c1 → C1=C[CH:1]([PH:4][CH3:3])C(=[NH:2])N=C1 (addition): broken N2-H5; formed C1-P4, H5-C3; barrier 31.9 ± 0.6 kcal/mol, ΔE = -1.7 ± 0.6 kcal/mol

[CH2:2]=[PH:3].c1ccc([NH2:1])nc1 → c1ccc([NH:1][PH:3][CH3:2])nc1 (addition): broken N1-H4; formed N1-P3, H4-C2; barrier 34.3 ± 0.6 kcal/mol, ΔE = -33.3 ± 0.6 kcal/mol

[CH2:3]=[PH:4].c1cnc([NH2:2])[cH:1]c1 → C1=C[CH:1]([CH2:3][PH2:4])C(=[NH:2])N=C1 (addition): broken N2-H5; formed C1-C3, H5-P4; barrier 39.1 ± 0.7 kcal/mol, ΔE = +4.4 ± 0.6 kcal/mol

C[C:1]1(C)C(=O)[C:2]1(O)NNO → C[C:1](C)=C([O-])/[C:2](O)=[NH+]/NO (ring opening): broken C1-C2; barrier 10.2 ± 0.7 kcal/mol, ΔE = -8.7 ± 0.7 kcal/mol

CC1(C)C(O)(NN[OH:3])[C:1]1=[O:2] → CC1(C)[C@]2(O)NN[O:3][C@:1]12[OH:2] (rearrangement): broken O3-H4; formed C1-O3, O2-H4; barrier 39.3 ± 0.7 kcal/mol, ΔE = -9.2 ± 0.7 kcal/mol

CC1(C)C(=O)C1(O)[NH:1][NH:2][OH:3] → CC1(C)C(=O)C1(O)[NH2:1].[NH:2]=[O:3] (fragmentation): broken N1-N2, O3-H4; formed N1-H4; barrier 50.1 ± 0.7 kcal/mol, ΔE = +12.6 ± 0.7 kcal/mol

NCc1c[cH:1][cH:2]cn1.[O+](=[O:3])[O-:4] → NCC1=C[C@H:1]2[C@@H:2](C=N1)[O:4]O[O:3]2 ([3+2] cycloaddition): formed C1-O3, C2-O4; barrier 13.6 ± 0.8 kcal/mol, ΔE = -21.6 ± 0.8 kcal/mol

NCc1ncc[cH:1][cH:2]1.[O+](=[O:3])[O-:4] → NCC1=NC=C[C@@H:1]2[C@H:2]1[O:3]O[O:4]2 (cycloaddition): formed C1-O4, C2-O3; barrier 15.4 ± 0.8 kcal/mol, ΔE = -23.1 ± 0.8 kcal/mol

NCc1ccc[cH:1]n1.[O+](=[O:2])[O-:3] → NCc1ccc[c:1]([O:2]O[OH:3])n1 (addition): broken C1-H4; formed C1-O2, H4-O3; barrier 28.6 ± 2.1 kcal/mol, ΔE = -50.4 ± 0.8 kcal/mol